Computed reactions, easiest found (gas phase, electronic energies; products apart; ±0.7 kcal/mol)

CN1CC(O)(Cl)C=CO1
  CN1CC(=O)C=CO1.Cl   barrier 23.7 kcal/mol, energy change +3.4 kcal/mol
  C=NCC(O)(Cl)CC=O   barrier 36.2 kcal/mol, energy change -32.4 kcal/mol
  C=NCC(O)(Cl)/C=C\O   barrier 57.7 kcal/mol, energy change -25.6 kcal/mol